Isomers by computed energy, eV (gas phase, no zero-point energy; best shapes found)

B/C(Cl)=C/C(C)=C\C=N < B/C(Cl)=C/C(C)=C=CN < BC(Cl)/C=C(/C)C#CN < B[C@H](Cl)[C@H]1C(C)=C1C=N
0.00, 0.69 ± 0.03, 0.94 ± 0.03, 1.52 ± 0.03

FC(F)(F)c1ccc(C2CN2CCl)cc1 < FC(F)(F)C1=CC/C(=C/C/N=C/Cl)C=C1 < FC(F)(F)C1=CCC(C2CN2CCl)=C=C1
0.00, 0.80 ± 0.05, 3.35 ± 0.05

CN(C=O)C1CC1 < C/C(O)=N\C1CC1 < C/C(O)=N/C1CC1 < O=CCNC1CC1 < OC1CN1C1CC1 < [CH2-]/[N+](=C\O)C1CC1
0.00, 0.01 ± 0.02, 0.07 ± 0.02, 0.66 ± 0.02, 1.38 ± 0.02, 2.39 ± 0.02

N=C(C=S)CBr < BrC1=CSNC1 < C=N/C(Br)=C\S < S=CC1(Br)CN1 < C=[NH+]/C(Br)=C/[S-]
0.00, 0.07 ± 0.02, 0.17 ± 0.02, 0.73 ± 0.02, 0.91 ± 0.02